Easiest calculated reactions found for C#CCS(=O)(=O)Cl, by partner (gas phase, electronic energies; reactants and products apart; ±3 kJ/mol)

cyclopentadiene: O=S(=O)(Cl)CC1=C[C@@H]2C=C[C@H]1C2, barrier 84 kJ/mol, ΔE -158 kJ/mol
ammonia: [CH-]=C([NH3+])CS(=O)(=O)Cl, barrier 164 kJ/mol, ΔE +116 kJ/mol
ozone: O=S(=O)(Cl)CC1=COOO1, barrier 38 kJ/mol, ΔE -261 kJ/mol
hydrogen chloride: C=C(Cl)CS(=O)(=O)Cl, barrier 196 kJ/mol, ΔE -132 kJ/mol
hydroxylamine: C#CCS(=O)(=O)ON.Cl, barrier 163 kJ/mol, ΔE -32 kJ/mol
methyl vinyl ether: COC(C)C=C=CS(=O)(=O)Cl, barrier 130 kJ/mol, ΔE -110 kJ/mol
isoprene: CC1=CCC(CS(=O)(=O)Cl)=CC1, barrier 93 kJ/mol, ΔE -271 kJ/mol
hydroxyborane: C#CC[SH](=O)(Cl)OBO, barrier 110 kJ/mol, ΔE +14 kJ/mol
hydrogen cyanide: N=CC=C=CS(=O)(=O)Cl, barrier 144 kJ/mol, ΔE -45 kJ/mol
phenol: C=C(CS(=O)(=O)Cl)C1C=CC=CC1=O, barrier 137 kJ/mol, ΔE -96 kJ/mol